Isomers by computed energy, eV (gas phase, no zero-point energy; best shapes found)

C[C@@H]1CC(=O)[C@H](N)C1 < C=C1O[C@@H](C)C[C@H]1N < C/C=C/C(N)C(C)=O < CC1CC=C(CN)O1 < C=CCC(N)C(C)=O < C=CCC(N)C(=C)O
0.00, 0.72 ± 0.02, 0.73 ± 0.02, 0.76 ± 0.02, 0.77 ± 0.02, 1.27 ± 0.02

CC1C=CCC(=O)N1 < CC1C=CCC(O)=N1 < C=C/C=C\CC(N)=O < CC1C=CC=C(O)N1 < C=C/C=C\CC(=N)O < CC(=N)/C=C\CC=O < CC1C=CC=C([O-])[NH2+]1 < C/C=C/C1CC(=N)O1
0.00, 0.39 ± 0.02, 0.61 ± 0.02, 0.83 ± 0.02, 1.09 ± 0.02, 1.30 ± 0.02, 1.44 ± 0.02, 1.51 ± 0.02

CSCC(O)(C=N)C(=O)O < CSCOC(=O)/C(O)=C/N < CSCOC(=O)/C(O)=C\N < CSCO/C(O)=C(\O)C=N < CSCO/C(O)=C(\[O-])C=[NH2+] < C/[S+]=C/OC(O)/C(O)=C/[NH-]
0.00, 0.02 ± 0.03, 0.18 ± 0.03, 0.99 ± 0.03, 1.69 ± 0.03, 3.50 ± 0.09

FC#C[SiH]1COC1=S < OC[Si](=C=S)C#CF < FC#C[Si]1=C(S)OC1
0.00, 1.12 ± 0.02, 1.36 ± 0.03

C=CP1C(=N)CCCC1(Cl)Cl < C=CP1C(N)=CCCC1(Cl)Cl < C[C@@H]1P2C(Cl)(Cl)CC=C[C@]12N < C/C=[P+]1\C([NH-])=CCCC1(Cl)Cl < C=C[PH+]1C([NH-])=CCCC1(Cl)Cl
0.00, 0.12 ± 0.03, 0.33 ± 0.03, 2.20 ± 0.09, 2.21 ± 0.03

C=C1CC(=O)C(=C=C=S)N1C < C=C1CC(=O)C(C#CSC)=N1 < CSC#CC1=NC(C)=CC1=O
0.00, 0.30 ± 0.03, 0.42 ± 0.03